Loss of ethanol, calculated barrier (gas phase, no zero-point energy; closed-shell steps only; from a machine-learned potential, ±0.6 kcal/mol)

(barrier; kcal/mol)
- C=CC(C)C(=N)OCC → C=CC(C)C#N.CCO: 65.9
- C=C[C@@H](C)[C@@H](CO)OCC → C=CC(C)/C=C/O.CCO: 74.7
- CCOC(O)(CN)C(N)=O → CCO.N/C=C(\O)C(N)=O: 68.7
- CCOC(C)(C)OC=N → C=C(C)OC=N.CCO: 74.4
- C=CC(C)C(=N)OCC → C=CC(C)=C=N.CCO: 80.7
- CCOC(=O)CN(C)C → CCO.CN(C)C=C=O: 77.6
- CCOC(O)(F)SCC → CCO.CCSC(=O)F: 40.1